Calculated reactions (gas phase, electronic energies; relative to separate molecules)

Reactions of CC(Br)=C=N.OC(O)=C1CO1
→ C[C@](Br)(C#N)C(O)(O)[C@@H]1CO1: Ea = 64 ± 3 kJ/mol  (addition)
→ C[C@](Br)([C]N)[C@@]1(C(=O)O)CO1: Ea = 73 ± 3 kJ/mol  (addition)
→ C[C@H](Br)C(=N)[C@@]1(C(=O)O)CO1: Ea = 74 ± 3 kJ/mol  (addition)
→ C[C@](Br)(C#N)[C@]1(C(O)O)CO1: Ea = 114 ± 3 kJ/mol  (addition)


Reactions of C=C(F)C1(BC)CCN1
→ C=[NH+]C1(C(=C)F)C[BH-]1C: Ea = 225 ± 9 kJ/mol  ([1,4] shift of a group)